Lowest calculated barriers found (gas phase, electronic energies; relative to separate molecules)

O[C@@]12N[C@@H]1[SiH2]2.[O-]/C=C1\OC=[S+]1

| product | barrier (kcal/mol) | reaction energy (kcal/mol) | kind |
|---|---|---|---|
| O=C[C@@]12O[C@@H]([SiH2][C@H]3N[C@]31O)S2 | -0.1 ± 0.8 | -88.9 ± 0.8 |  |
| O=C[C@]1(OC=S)[SiH2][C@]2(O)N[C@@H]21 | 5.2 ± 0.8 | -82.3 ± 0.8 |  |

C/C(=C/OCN)CCN=O

| product | barrier (kcal/mol) | reaction energy (kcal/mol) | kind |
|---|---|---|---|
| CC(C=O)(CN)CCN=O | 50.3 ± 0.7 | -11.4 ± 0.7 | [1,3] shift of a group |

COC[C@@H]1C[C@@H]2C[C@]12F

| product | barrier (kcal/mol) | reaction energy (kcal/mol) | kind |
|---|---|---|---|
| C=CC/C(F)=C/COC | 51.5 ± 0.7 | -13.5 ± 0.6 |  |
| COCC1CC(C)=C1F | 68.3 ± 0.6 | -11.2 ± 0.6 |  |
| COC[C@@H]1CC=C[C@H]1F | 74.8 ± 2.1 | -32.1 ± 0.6 |  |
| COCC(C)C1(F)C=C1 | 76.5 ± 2.1 | 10.7 ± 0.6 |  |
| COC[C@@H]1C=C[C@@]1(C)F | 79.2 ± 0.6 | -10.2 ± 0.6 |  |
| CO[C@@H]1C[C@@H]2C[C@]2(F)C1 | 93.5 ± 0.6 | -25.1 ± 0.6 |  |

CC1=COC(SN)S1

| product | barrier (kcal/mol) | reaction energy (kcal/mol) | kind |
|---|---|---|---|
| CC1=COC(N)SS1 | 48.4 ± 0.6 | -12.4 ± 0.6 |  |
| C[C@@H]1S[C@@H]2O[C@H]1NS2 | 59.3 ± 0.6 | -5.8 ± 0.6 |  |
| C/C(=C/SN)SC=O | 69.2 ± 0.6 | -3.0 ± 0.6 |  |